Calculated reaction energies (gas phase, no zero-point energy; reactants and products apart)

reaction, reaction energy (kcal/mol)
CC(C)(O)CC(=O)Cl>>CC1(C)CC(=O)O1.Cl,+10.8 ± 0.6
CC(C)(O)CC(=O)Cl>>C=C(O)Cl.CC(C)=O,+31.6 ± 0.6
CC(C)(O)CC(=O)Cl>>CC(C)(O)C=C=O.Cl,+29.6 ± 0.6
CC(C)(O)CC(=O)Cl>>CC(C)=CC(=O)Cl.O,+13.7 ± 0.6
CC(C)(O)CC(=O)Cl>>C=C(C)O.C=C(O)Cl,+42.6 ± 0.6
CC(C)(O)CC(=O)Cl>>C=C(C)CC(=O)Cl.O,+17.3 ± 0.6
CC(C)(O)CC(=O)Cl>>CC(C)(O)/C=C(\O)Cl,+18.2 ± 0.6
C=CC1C=C(C(=O)F)CO1>>C=CC(=O)CC(=C)C(=O)F,-7.6 ± 0.7
C=CC1C=C(C(=O)F)CO1>>O=C(F)C1=CC=CCOC1,-4.0 ± 0.7
C=CC1C=C(C(=O)F)CO1>>C#C.O=C(F)C1C=COC1,+38.6 ± 0.7
CN1OC(=O)SP1>>CN=[PH]=S.O=C=O,-33.8 ± 0.5
CN1OC(=O)SP1>>C=NPSC(=O)O,-22.7 ± 0.5
CC1=NSCC1(S)Br>>Br.CC1=NSCC1=S,+9.9 ± 0.6
CC1=NSCC1(S)Br>>Br.Cc1nscc1S,-2.9 ± 0.6
CC1=NSCC1(S)Br>>Cc1nscc1Br.S,-0.7 ± 0.6
CC1=NSCC1(S)Br>>CC1=NSC1(S)CBr,+17.5 ± 0.6
CC1=NSCC1(S)Br>>C[C@@]12NSC[C@]1(Br)S2,+10.4 ± 0.6
CC1=NSCC1(S)Br>>C=C1NSCC1(S)Br,+18.2 ± 0.6
CC1=NSCC1(S)Br>>CS/N=C(/C)C(=S)Br,+18.2 ± 0.6
CC(Cl)=C=CN.OC1=C(F)N2CN12>>C/C(Cl)=C(/[CH-][NH3+])C1(F)C(=O)N2CN21,-23.1 ± 0.9
NC1=CC=C=CC1=O>>C#C/C=C\C(N)=C=O,+8.0 ± 2.1
NC1=CC=C=CC1=O>>NC1C(=O)C=C2C=C21,+28.6 ± 2.1
NC1=CC=C=CC1=O>>[NH2+]=C1C=C=CC=C1[O-],+6.0 ± 2.1
NC1=CC=C=CC1=O>>NC1=CC=C=C=C1O,+4.4 ± 2.1
NC1=CC=C=CC1=O>>N=C1CC=C=CC1=O,+4.1 ± 2.1
NC1=CC=C=CC1=O>>N=C1C=CC=CC1=O,-43.7 ± 2.1